Calculated reactions, lowest barriers found (gas phase, electronic energies; machine-learned potential)

Start: C=C/C=C\C=C\N

| product | reaction energy (eV) | barrier (eV) |
|---|---|---|
| C=C[C@@H]1C=C[C@@H]1N | 0.83 ± 0.02 | 1.71 ± 0.02 |
| C/C=C\C=C=CN | 0.78 ± 0.02 | 1.99 ± 0.02 |
| C=C=C/C=C\CN | 0.95 ± 0.02 | 2.03 ± 0.02 |
| NC1C=CC=CC1 | -0.51 ± 0.02 | 2.22 ± 0.09 |
| N/C=C/C1C=CC1 | 0.72 ± 0.02 | 2.37 ± 0.02 |
| N[C@@H]1[C@H]2C=CC[C@@H]12 | -0.01 ± 0.02 | 2.43 ± 0.09 |
| N[C@@H]1C=C[C@@H]2C[C@H]12 | 0.04 ± 0.02 | 2.54 ± 0.09 |

---

Start: C=C/C=C\C=C/CC

| product | reaction energy (eV) | barrier (eV) |
|---|---|---|
| CCC1C=CC=CC1 | -0.73 ± 0.01 | 1.51 ± 0.01 |

---

Start: C=C/C=C/C=C\O

| product | reaction energy (eV) | barrier (eV) |
|---|---|---|
| C=CC/C=C\C=O | 0.03 ± 0.01 | 1.27 ± 0.01 |
| O/C=C\C1C=CC1 | 0.69 ± 0.01 | 1.87 ± 0.01 |
| C=C[C@@H]1C=C[C@@H]1O | 0.82 ± 0.01 | 2.33 ± 0.02 |